Isomers by computed energy, kcal/mol (gas phase, no zero-point energy; best shapes found; ±0.5 kcal/mol)

isomer,energy
CCC1CNP1F,0.0
C/C=C/CNPF,7.8
CCC(C=N)PF,15.2
CC[C-]1C[NH2+]P1F,42.9

isomer,energy
CCN[Si](C)(C)O,0.0
C[SiH](C)NCCO,46.3
C[SiH](C)[NH2+]C[CH-]O,121.3